Computed reactions and barriers (electronic energies, gas phase; products apart; machine-learned potential, ±0.7 kcal/mol)

C1CNC2=C(C1)[O:3][CH2:2][CH2:1][CH2:4]2 → C1CNC(=[CH2:4])C(=[O:3])C1.[CH2:1]=[CH2:2] (retro-[4+2] cycloaddition): broken C1–C4, C2–O3; ΔE 27.3 kcal/mol, activation energy 51.7 kcal/mol

C1COC2=C(C1)[NH:1][CH2:2][CH2:3][CH2:4]2 → C1COC(=[CH2:4])C(=[NH:1])C1.[CH2:2]=[CH2:3] (retro-[4+2] cycloaddition): broken N1–C2, C3–C4; ΔE 39.4 kcal/mol, activation energy 61.8 kcal/mol

C1CN[C:4]2=C(C1)[O:3][CH2:2][CH2:1]C2 → C1CN[CH:4](C[CH:1]=[CH2:2])C(=[O:3])C1 (rearrangement): broken C1–H5, C2–O3; formed C4–H5; ΔE 7.2 kcal/mol, activation energy 65.5 kcal/mol

C1CO[C:1]2=C(C1)[NH:2][CH2:3][CH2:4]C2 → C1CO[CH:1](C[CH:4]=[CH2:3])C(=[NH:2])C1 (rearrangement): broken N2–C3, C4–H5; formed C1–H5; ΔE 15.9 kcal/mol, activation energy 81.2 kcal/mol

C1COC2=C(C1)[NH:1][CH2:2][CH2:3]C2 → C1COC(C[CH3:3])=C([N:1]=[CH2:2])C1 (rearrangement): broken N1–H4, C2–C3; formed C3–H4; ΔE 18.1 kcal/mol, activation energy 106.1 kcal/mol